Hydrogen transfer between molecules: 5 computed examples (electronic energies, gas phase; relative to separate molecules; products in contact)

(barrier, reaction energy; kcal/mol)
CCSC#CO.O=NC1(Cl)CC1>>CCSC#C[O-].O=[NH+]C1(Cl)CC1  6.6 ± 0.8  -10.0 ± 2.2
CON(C)N=O.OC1=C(S)CN1>>CO/[N+](C)=N/O.OC1=C([S-])CN1  17.5 ± 0.9  +14.9 ± 2.2
C=NC(C)(S)Br.N=COCO>>C=NC(C)([S-])Br.[NH2+]=COCO  23.6 ± 0.8  +21.7 ± 0.8
C1=NSNC1.C=C1NCPS1>>C1CN[S+]=N1.C=C1NC[P-]S1  27.9 ± 2.1  +23.6 ± 2.1
C#CC1CCS1.C=C(CO)N=O>>C#CC1=[S+]CC1.C=C(CO)[N-]O  32.3 ± 2.2  +19.1 ± 2.2